Calculated reaction path (gas phase, electronic energies; ±0.6 kcal/mol)

COC1=C=C(Cl)PCC1 → CC1=C(Cl)PCCC1=O ([1,3] shift of a group)

17
reactant, positions in Å
C -2.7 0.2 -0.3
O -1.6 -0.4 -1.0
C -0.5 -0.6 -0.2
C -0.4 -0.4 1.1
C 0.6 0.2 1.8
Cl 1.1 -0.1 3.4
P 1.8 1.3 0.8
C 1.6 0.5 -0.9
C 0.8 -0.9 -0.9
H -3.5 0.2 -1.0
H -2.5 1.2 0.1
H -2.9 -0.5 0.6
H 2.9 0.5 1.2
H 1.1 1.2 -1.5
H 2.6 0.3 -1.3
H 0.6 -1.1 -2.0
H 1.4 -1.7 -0.4

17
transition state, 46 kcal/mol above the reactant
C -2.7 -0.2 0.5
O -1.5 -0.6 -1.0
C -0.4 -0.5 -0.5
C -0.4 -0.3 0.9
C 0.6 0.4 1.5
Cl 0.6 0.7 3.2
P 2.0 1.2 0.7
C 1.7 0.6 -1.1
C 0.9 -0.7 -1.2
H -3.4 -0.0 -0.3
H -2.6 0.6 1.2
H -2.8 -1.2 1.0
H 2.9 0.1 1.0
H 1.1 1.5 -1.5
H 2.6 0.6 -1.6
H 0.7 -0.9 -2.3
H 1.4 -1.5 -0.8

17
product, -53 kcal/mol relative to the reactant
C -2.0 -0.3 1.3
O -1.6 -0.9 -1.4
C -0.6 -0.5 -0.8
C -0.7 -0.0 0.6
C 0.3 0.5 1.2
Cl 0.2 0.9 2.9
P 1.9 1.1 0.5
C 1.5 0.7 -1.3
C 0.7 -0.6 -1.5
H -2.8 -0.3 0.5
H -2.2 0.4 2.1
H -2.0 -1.3 1.7
H 2.6 -0.0 0.8
H 1.0 1.6 -1.7
H 2.5 0.7 -1.8
H 0.6 -0.8 -2.5
H 1.3 -1.4 -1.0

Bond lengths, start to saddle to product (Å; atoms in order): C1–O2 1.43, 2.01, 2.78; C1–C4 2.74, 2.37, 1.50